Calculated barriers (electronic energies, gas phase; relative to separate molecules; closed-shell steps only)

reactant: OC/C(=N/[O:2][CH3:1])[NH2:3]
product: OCC(N=[O:2])=[NH:3].[CH4:1]
bonds: broken C1–O2, N3–H4; formed C1–H4
barrier: 79.5 ± 2.1 kcal/mol

reactant: CO/N=C(\N)[CH2:1][OH:2]
product: CO/N=C(\N)[CH:1]=[O:2].[H:3][H:4]
bonds: broken C1–H3, O2–H4; formed H3–H4
barrier: 94.3 ± 0.5 kcal/mol

reactant: F[C:1]#C[CH:2]1O[O:3]1.N#CO/[CH:4]=[CH:5]/N
product: N#CO[C@@H:4]1[C:1](F)=C=[CH:2]O[O:3][C@H:5]1N
bonds: broken C2–O3; formed C1–C4, O3–C5
barrier: 18.7 ± 0.8 kcal/mol